Loss of hydrogen chloride: 6 computed examples (gas phase, electronic energies; products apart; closed-shell steps only; ±0.7 kcal/mol)

(barrier, reaction energy; kcal/mol)
CC(=N)C(=O)C(Cl)CN | CC(=N)C(=O)/C=C\N.Cl | 52.4 | 0.2
CNC[C@@H](Cl)[C@@H](C)C(N)=O | CN/C=C/C(C)C(N)=O.Cl | 57.5 | 14.2
C/C=C(/C)C(F)(Cl)NOC | C/C=C(C)\C(F)=N\OC.Cl | 27.4 | 2.4
CS/C(N)=C(/C=N)C(C)(O)Cl | CS/C(N)=C(/C=N)C(C)=O.Cl | 12.3 | 2.9
CC/N=C1/C[C@@]2(CO2)S[C@H]1Cl | C/C=N\C1=CSC2(CO2)C1.Cl | 45.7 | 12.7
CCC(Cl)(CC)C(C)F | CCC(CC)=C(C)F.Cl | 54.0 | 18.9